Calculated reaction energies (electronic energies, gas phase; reactants and products apart; machine-learned potential)

C/C=C(/O)Br.C=C1CN1NC

| product | reaction energy (kcal/mol) | kind |
|---|---|---|
| CNN1C[C@@H]1C[C@H](C)C(=O)Br | -55.2 ± 0.8 | addition |

ClC1CNC1

| product | reaction energy (kcal/mol) | kind |
|---|---|---|
| C1C2CN12.Cl | 34.0 ± 0.4 | loss of hydrogen chloride |
| C1=CNC1.Cl | 22.1 ± 0.3 | loss of hydrogen chloride |
| ClC1CCN1 | -4.7 ± 0.4 |  |

C1=NC2=C3CC132.C=C(Br)CSP

| product | reaction energy (kcal/mol) | kind |
|---|---|---|
| PSC[C@@]1(Br)C[C@@]12N=CC1=C2C1 | -68.1 ± 0.8 |  |

CCC(O)(CC)OCS

| product | reaction energy (kcal/mol) | kind |
|---|---|---|
| C=S.CCC(O)(O)CC | 15.7 ± 0.6 |  |
| CCC(=O)CC.OCS | 7.5 ± 0.6 |  |
| C/C=C(\O)CC.OCS | 18.7 ± 0.6 |  |
| C/C=C(\CC)OCS.O | 18.8 ± 0.6 | loss of water |
| CC.CCC(=O)OCS | -4.0 ± 0.6 | loss of ethane |

NC1=NCCCC1=O

| product | reaction energy (kcal/mol) | kind |
|---|---|---|
| N=C1NCCCC1=O | 3.5 ± 0.6 | [1,3] hydrogen shift |
| N=C1N2CCCC12O | 41.3 ± 0.6 |  |
| NC1=NCCC=C1O | 10.1 ± 0.6 | [1,3] hydrogen shift |
| NC1=C(O)CCC=N1 | 14.7 ± 0.6 | [1,5] hydrogen shift |
| C=CC/N=C(/N)C=O | 30.7 ± 0.6 |  |
| C=CC(=O)C(N)N=C | 35.0 ± 0.6 |  |

CO[C@@H](C)S[C@@H](C)Br

| product | reaction energy (kcal/mol) | kind |
|---|---|---|
| Br.C=CSC(C)OC | 20.2 ± 0.6 | loss of hydrogen bromide |
| C[CH-][S+](Br)C(C)OC | 23.9 ± 0.6 | [1,2] shift of a group |
| C=CSC(C)Br.CO | 19.8 ± 0.6 | loss of methanol |
| CC=S.COC(C)Br | 17.9 ± 0.6 |  |